Calculated reaction path (gas phase, electronic energies; from a machine-learned potential, ±0.03 eV)

CC[C@](O)(OF)[C@@H](C)F → CCOC(=O)C(C)F.F (loss of hydrogen fluoride)

19
reactant, positions in Å
C 2.434 -0.237 -0.346
C 0.951 -0.378 -0.664
C 0.043 -0.109 0.526
O 0.290 1.172 1.013
O 0.454 -1.098 1.463
F -0.330 -0.852 2.659
C -1.448 -0.275 0.213
C -1.970 0.690 -0.822
F -1.652 -1.572 -0.237
H 2.650 0.754 0.046
H 3.016 -0.382 -1.253
H 2.757 -0.972 0.387
H 0.718 -1.370 -1.046
H 0.668 0.343 -1.430
H -0.127 1.244 1.877
H -2.003 -0.173 1.147
H -3.042 0.550 -0.937
H -1.777 1.714 -0.512
H -1.496 0.516 -1.786

19
transition state, 1.28 eV above the reactant
C 2.408 -0.430 -0.339
C 0.996 -0.823 -0.614
C -0.158 -0.047 0.638
O 0.197 1.173 1.022
O 0.357 -1.017 1.287
F -0.120 -0.281 3.004
C -1.568 -0.131 0.079
C -1.927 0.977 -0.875
F -1.728 -1.356 -0.541
H 2.469 0.606 -0.016
H 2.975 -0.531 -1.267
H 2.857 -1.069 0.415
H 0.777 -1.874 -0.734
H 0.493 -0.232 -1.381
H 0.381 0.973 1.989
H -2.203 -0.121 0.969
H -2.956 0.845 -1.202
H -1.829 1.939 -0.383
H -1.285 0.963 -1.755

19
product, -3.45 eV relative to the reactant
C 2.469 -1.008 -0.574
C 0.963 -1.013 -0.556
C -0.631 0.138 0.907
O -0.835 0.763 1.925
O 0.576 -0.342 0.669
F 1.138 1.179 3.654
C -1.786 -0.005 -0.074
C -1.848 1.179 -1.013
F -1.710 -1.181 -0.802
H 2.852 0.009 -0.605
H 2.822 -1.543 -1.454
H 2.860 -1.500 0.313
H 0.559 -2.020 -0.539
H 0.551 -0.484 -1.411
H 0.448 1.036 3.041
H -2.683 -0.062 0.538
H -2.703 1.070 -1.675
H -1.960 2.093 -0.434
H -0.944 1.252 -1.614

Bond lengths, start to saddle to product (Å; atoms in order): C2–C3 1.52, 1.87, 2.45; O4–H15 0.96, 1.00, 1.72; O5–F6 1.45, 1.93, 3.40; C2–O5 2.30, 2.02, 1.45; F6–H15 2.25, 1.69, 0.93


CN1[C@H](C(N)=S)C[Si@H]1C → C=N[SiH](C)C/C=C(\N)S

21
reactant, positions in Å
C 0.987 1.728 -0.189
N 0.225 0.509 -0.353
C 0.593 -0.671 0.446
C 1.788 -1.437 -0.086
N 2.035 -1.207 -1.377
S 2.632 -2.489 0.856
C -0.741 -1.474 0.310
Si -1.463 0.122 -0.362
C -2.557 1.096 0.782
H 2.032 1.571 -0.466
H 0.582 2.505 -0.834
H 0.969 2.093 0.844
H 0.801 -0.426 1.491
H 2.778 -1.700 -1.838
H 1.461 -0.534 -1.861
H -1.102 -1.868 1.255
H -0.648 -2.290 -0.403
H -2.088 0.123 -1.705
H -2.191 1.070 1.808
H -3.572 0.694 0.770
H -2.617 2.140 0.468

21
transition state, 2.28 eV above the reactant
C 1.265 1.617 -0.298
N 0.293 0.798 -0.716
C 0.173 -1.136 0.438
C 1.429 -1.425 -0.066
N 1.629 -2.113 -1.243
S 2.735 -0.699 0.743
C -1.170 -1.315 -0.205
Si -1.374 0.545 -0.362
C -2.027 1.281 1.221
H 2.105 0.783 0.276
H 1.967 1.959 -1.059
H 1.072 2.344 0.498
H 0.177 -0.770 1.457
H 2.505 -1.909 -1.695
H 0.846 -2.129 -1.875
H -1.878 -1.830 0.442
H -1.125 -1.822 -1.166
H -2.204 1.052 -1.479
H -1.493 0.913 2.098
H -3.085 1.042 1.343
H -1.937 2.368 1.205

21
product, 0.61 eV relative to the reactant
C 0.440 2.086 -1.092
N -0.128 0.996 -1.395
C 0.229 -1.397 0.818
C 1.474 -1.441 0.314
N 1.748 -1.460 -1.054
S 2.841 -1.674 1.409
C -0.998 -1.393 -0.046
Si -1.497 0.347 -0.508
C -1.926 1.352 1.002
H 3.560 -0.622 0.991
H 1.305 2.433 -1.658
H 0.118 2.736 -0.270
H 0.117 -1.347 1.891
H 2.728 -1.465 -1.276
H 1.233 -0.767 -1.583
H -1.829 -1.881 0.469
H -0.810 -1.953 -0.968
H -2.632 0.341 -1.455
H -1.100 1.361 1.713
H -2.793 0.918 1.503
H -2.176 2.383 0.752

Bond lengths, start to saddle to product (Å; atoms in order): C1–H10 1.09, 1.31, 4.63; N2–C3 1.47, 2.26, 3.28; S6–H10 4.31, 1.68, 1.34